Calculated reaction energies (gas phase, no zero-point energy; products apart; machine-learned potential, ±0.03 eV)

**C/N=C(\NC)C(O)OC**

| product | reaction energy (eV) | kind |
|---|---|---|
| C/N=C(/C=O)NC.CO | 0.60 | loss of methanol |
| CNC(NC)=C(O)OC | 0.57 | [1,3] hydrogen shift |
| C.C=NC(=N)C(O)OC | 0.71 | loss of methane |